Calculated barriers (electronic energies, gas phase; relative to separate molecules; closed-shell steps only)

product, barrier (kcal/mol)

Start: CC(C)CCC(C)C
C=CC.CCC(C)C	93.7 ± 2.0

Start: C/C=C(SCC)/C(C)=N/C
C=C.CCC(=S)/C(C)=N/C	46.7 ± 0.7
CC=C=C(C)NC.CC=S	48.4 ± 0.7
C=CC(=S)/C(C)=N/C.CC	67.9 ± 0.7

Start: C=NC(BO)CN
NC/C=N/CBO	44.1 ± 0.6
C/N=C/BO.C=N	52.0 ± 0.5
OBC1CNCN1	54.6 ± 0.6
C/N=C\BO.C=N	57.5 ± 0.5
CN1[C@@H](BO)[C@H]1N	62.8 ± 0.5

Start: CC(N)=C=NC(O)=S
CC(N)=C=NC(=O)S	29.3 ± 0.6
CC(N)=C=N.O=C=S	33.7 ± 0.6
NC1=C(/N=C(/O)S)C1	45.5 ± 0.6

Start: C=C1C(F)=NNCC1C
CC1=C(F)N=NCC1C	65.3 ± 0.6
C=C1C(F)=N[NH2+]C[C-]1C	66.3 ± 0.6
C=C(C(=N)F)C(C)C=N	72.4 ± 2.1

Start: C[C@H]1C(=S)[Si@H]2BN12
B=N[Si@@H]1C(=S)[C@@H]1C	35.8 ± 0.5

Start: C=CC(C)(C)C(=C)BN
C=C1B(N)C(C)C1(C)C	46.0 ± 0.7
C=C1BNC(C)C1(C)C	73.9 ± 0.6
C=CC(C)(C)C1CB1N	77.9 ± 0.7
C=C1BNCCC1(C)C	82.6 ± 0.6

Start: C=C=NC(N)(O)C(=C)S
C=C(S)C(N)=O.CC#N	12.6 ± 0.6
N#CCC/C(S)=C(/N)O	16.9 ± 0.6

Start: CCO/C(=N/O)NCN
C=N.CCOC(=N)NO	46.5 ± 0.7
CCO/C(=N/O)[N-]C[NH3+]	49.2 ± 0.6
C=N.CCO/C(N)=N/O	57.8 ± 0.6
C=N/C(=N\O)OCC.N	59.1 ± 0.7
C=C.NCN/C(O)=N\O	69.8 ± 0.6

Start: CC=C=C(S)OC
C/C=C/C(=S)OC	37.0 ± 0.5
CC=C=C=S.CO	39.3 ± 0.5
C=O.CCC#CS	51.9 ± 0.5
C/C=C(\C)C(=O)S	58.9 ± 0.5

Start: C#CC(=C)CC.C=CC(=N)OC
CCC1=C=CCC(C(=N)OC)C1	25.6 ± 0.8
CCC1=C=CC(C(=N)OC)CC1	28.2 ± 0.9

Start: Cl[C@H]1N[C@H]2S[C@@H]12
C1=N[C@H]2S[C@@H]12.Cl	41.1 ± 0.4
Cl.c1cscn1	45.2 ± 2.0
S=C1CNC1Cl	46.1 ± 0.4
SC1=CNC1Cl	46.9 ± 0.4
S[C@@H]1C=N[C@@H]1Cl	56.2 ± 0.5
N=CS/C=C/Cl	56.4 ± 2.1
N=CC(Cl)C=S	59.5 ± 2.0